Calculated reactions, lowest barriers found (gas phase, electronic energies; reactants and products apart; closed-shell steps only; machine-learned potential, ±0.8 kcal/mol)

reactant: CCC(F)C=O.NOC(=O)NS
product: CC[C@@H](F)[C@H](O)O/C(=N\S)ON
barrier: 40.5 kcal/mol
reaction energy: 4.3 kcal/mol

reactant: CCC(F)C=O.NOC(=O)NS
product: CC/C(F)=C/OC(O)(NS)ON
barrier: 40.8 kcal/mol
reaction energy: 11.8 kcal/mol

reactant: CCC(F)C=O.NOC(=O)NS
product: CC[C@@H](F)[C@H](O)N(S)C(=O)ON
barrier: 44.1 kcal/mol
reaction energy: -14.9 kcal/mol

reactant: CCC(F)C=O.NOC(=O)NS
product: C[C@@H]([C@@H](F)C=O)[C@](O)(NS)ON
barrier: 82.6 kcal/mol
reaction energy: 3.2 kcal/mol

---

reactant: C/C(Br)=C1/CC1O
product: Br.CC#CCC=O
barrier: 41.2 kcal/mol
reaction energy: 2.6 kcal/mol

reactant: C/C(Br)=C1/CC1O
product: CC(Br)=C1C=C1.O
barrier: 72.3 kcal/mol
reaction energy: 30.2 kcal/mol